Computed reactions, easiest found (electronic energies, gas phase; products apart; ±1.5 kJ/mol)

reaction, barrier, reaction energy (kJ/mol)
C=C(N)C=O >> N=C1CC1O  209  156
C=C(N)C=O >> N[C]CC=O  244  164
C=C(N)C=O >> NC1=COC1  267  151
C=C(N)C=O >> O/C=C1/CN1  297  172
C=C(N)C=O >> CC(=N)C=O  300  5
C=C(N)C=O >> [CH-]=C([NH3+])C=O  305  259
C=C(N)C=O >> NC1=CC1O  319  175
C=C(N)C=O >> C=C=N.[C-]#[O+].[H][H]  366  193